Calculated reactions, lowest barriers found (gas phase, electronic energies; reactants and products apart; closed-shell steps only; ±0.8 kcal/mol)

**BC1=C(S)NC1.C=C=C1CC1S**
1. B[C@@]1(C(=C)C2=C(S)NC2)C[C@@H]1S; activation energy 9.3 kcal/mol; energy change -45.9 kcal/mol
2. B[C@@]1(C(=C)[C@H]2C[C@@H]2S)CNC1=S; activation energy 16.3 kcal/mol; energy change -60.6 kcal/mol  (addition)
3. B[C@@]1(/C(C)=C2/C[C@H]2S)CNC1=S; activation energy 17.1 kcal/mol; energy change -51.2 kcal/mol  (addition)
4. BC1CNC1=S.C=C=C1CC1S; activation energy 49.5 kcal/mol; energy change -10.5 kcal/mol  ([1,3] hydrogen shift)

* * *

**CCC(Cl)Cl.N=C1CCNN1**
1. CCC(Cl)N1NCCC1=N.Cl; activation energy 52.6 kcal/mol; energy change -10.8 kcal/mol

* * *

**CC(C)ON.NC(P)C(=O)F**
1. CC(C)ONC(=O)C(N)P.F; activation energy 19.1 kcal/mol; energy change -8.5 kcal/mol

* * *

**CS[C@@H]1CNC[C@@H]1Cl**
1. CSC1(Cl)CCNC1; activation energy 62.9 kcal/mol; energy change -2.1 kcal/mol
2. CSC1C[NH2+]C[C-]1Cl; activation energy 71.2 kcal/mol; energy change +63.3 kcal/mol  (hydrogen shift)
3. C=NC/C=C\SC.Cl; activation energy 80.7 kcal/mol; energy change +29.8 kcal/mol  (loss of hydrogen chloride)
4. C=NCC(Cl)CSC; activation energy 107.9 kcal/mol; energy change +10.5 kcal/mol